Computed barriers for different R in [R]C1C(=O)NC(=O)C1CF ([1,3] hydrogen shift) (gas phase, no zero-point energy; closed-shell steps only; lowest routes found; ±0.8 kcal/mol)

R = oxiranyl: O=C1NC(=O)[C@@H](CF)[C@@H]1[C@@H]1CO1 → O=C1N=C(O)[C@@H]([C@@H]2CO2)[C@@H]1CF

barrier, kcal/mol
N#C[C@@H]1C(=O)NC(=O)[C@H]1CF → N#C[C@@H]1C(O)=NC(=O)[C@H]1CF: 56
O=C1NC(=O)[C@@H](CF)[C@@H]1Br → O=C1N=C(O)[C@@H](Br)[C@@H]1CF: 55
O=C1NC(=O)[C@@H](C(F)(F)F)[C@@H]1CF → O=C1N=C(O)[C@@H](C(F)(F)F)[C@@H]1CF: 55
O=C1CC(CF)C(=O)N1 → O=C1N=C(O)CC1CF: 54
O=C1NC(=O)[C@@H](CF)[C@@H]1[C@@H]1CO1 → O=C1N=C(O)[C@@H]([C@@H]2CO2)[C@@H]1CF: 59